[1,3] hydrogen shift, calculated (gas phase, no zero-point energy; closed-shell steps only)

barrier in kJ/mol
- O=C(F)OC(Br)=C=CS → O=C(F)O/C(Br)=C/C=S: 180 ± 3
- COc1ccc(/C=C\C[SiH3])cc1 → C[O+]=C1C=CC(=CCC[SiH2-])C=C1: 264 ± 9
- CCC#CC(C)/C(C)=C\O → CCC#C[C@@H](C)[C@H](C)C=O: 289 ± 2
- CC1=C=NC(=C=S)CN1 → CC1=C=NC(C=S)=CN1: 271 ± 9
- CCN(OP)C(C)=O → CC[NH+](O[PH-])C(C)=O: 204 ± 2
- CC(CC(=O)O)/N=C/N → CC(CC(=O)O)NC=N: 211 ± 3
- C=CC(SC)S(C)=O → C=CC(SC)[S+]([CH2-])O: 225 ± 2
- C=CC(c1ccc(OC)cc1)S(C)=O → C=C/C(=C1\C=CC(OC)=CC1)S(C)=O: 379 ± 4
- C=CC(C=O)S(C)=O → C/C=C(\C=O)S(C)=O: 309 ± 2
- C/C(=C(\O)F)C1(N)CC1 → CC(C(=O)F)C1(N)CC1: 257 ± 3